Calculated reaction energies (gas phase, electronic energies; reactants and products apart; closed-shell steps only; from a machine-learned potential, ±0.8 kcal/mol)

product, reaction energy (kcal/mol)

# CC(=N)CC=N.CC1(O)OCO1
CC(=N)CCNOC1(C)OCO1	24
CC1(OCC=N)OCO1.CC=N	15

# COC(CN)COC(F)(F)F
CO.N/C=C/COC(F)(F)F	12
CO.NC/C=C/OC(F)(F)F	19
CO.NC/C=C\OC(F)(F)F	19

# N#CCC(CN)C(F)F
C=C(CC#N)C(F)F.N	16
N=C1CC(C(F)F)CN1	-8
N=C=CC(CN)C(F)F	26
FC(F)C1C[C]NNC1	58